Lowest calculated barriers found (gas phase, no zero-point energy; relative to separate molecules; machine-learned potential, ±0.5 kcal/mol)

C#N.CC/C=N/C
- C/C=C\N(C)C=N: barrier 35 kcal/mol, reaction energy -11 kcal/mol  (addition)
- C=NC(C=N)CC: barrier 36 kcal/mol, reaction energy -6 kcal/mol  (addition)
- C=NC(CC)N=C: barrier 40 kcal/mol, reaction energy -1 kcal/mol  (addition)
- C=NN(C)/C=C\C: barrier 52 kcal/mol, reaction energy 17 kcal/mol  (addition)
- C/N=C/C(C)C=N: barrier 86 kcal/mol, reaction energy -9 kcal/mol  (addition)
- C/N=C/CCC=N: barrier 92 kcal/mol, reaction energy -8 kcal/mol  (addition)